[R]C1=CC(=O)OC1=O with formic acid (addition): calculated barriers against R (gas phase, no zero-point energy; relative to separate molecules; lowest routes found)

R = trifluoromethyl: O=C1C=C(C(F)(F)F)C(=O)O1.O=CO → O=CO[C@H]1C(=O)OC(=O)[C@@H]1C(F)(F)F

barrier, kcal/mol
O=C1C=C(C(F)(F)F)C(=O)O1.O=CO → O=CO[C@H]1C(=O)OC(=O)[C@@H]1C(F)(F)F: 30.4 ± 1.0
CP(C)C1=CC(=O)OC1=O.O=CO → CP(C)[C@H]1C(=O)OC(=O)[C@@H]1OC=O: 35.1 ± 0.9
O=C1C=CC(=O)O1.O=CO → O=COC1CC(=O)OC1=O: 35.6 ± 0.4
O=C1C=C(CF)C(=O)O1.O=CO → O=CO[C@H]1C(=O)OC(=O)[C@@H]1CF: 36.1 ± 0.8
O=C1C=C(Br)C(=O)O1.O=CO → O=CO[C@H]1C(=O)OC(=O)[C@@H]1Br: 36.7 ± 0.8
CC#CC1=CC(=O)OC1=O.O=CO → CC#C[C@H]1C(=O)OC(=O)[C@@H]1OC=O: 37.4 ± 0.5
O=C1C=C(c2ccccc2)C(=O)O1.O=CO → O=CO[C@H]1C(=O)OC(=O)[C@@H]1c1ccccc1: 37.5 ± 0.6
CSC1=CC(=O)OC1=O.O=CO → CS[C@H]1C(=O)OC(=O)[C@@H]1OC=O: 38.9 ± 0.8
CC(=O)OC1=CC(=O)OC1=O.O=CO → CC(=O)O[C@H]1C(=O)OC(=O)[C@@H]1OC=O: 40.5 ± 0.6
CCC1=CC(=O)OC1=O.O=CO → CC[C@H]1C(=O)OC(=O)[C@@H]1OC=O: 41.0 ± 0.5
CC1=CC(=O)OC1=O.O=CO → C[C@H]1C(=O)OC(=O)[C@@H]1OC=O: 41.2 ± 0.5
CC(C)(C)C1=CC(=O)OC1=O.O=CO → CC(C)(C)[C@H]1C(=O)OC(=O)[C@@H]1OC=O: 41.3 ± 0.6